Lowest calculated barriers found (gas phase, no zero-point energy; products apart)

Reactions of C=C1CC(CC)=N1

| product | reaction energy (kcal/mol) | barrier (kcal/mol) | kind |
|---|---|---|---|
| C=C=NC(=C)CC | 3.7 ± 0.5 | 40.6 ± 0.5 | ring opening |
| C=C1C[C@H]2[C@@H](C)N12 | 19.9 ± 0.5 | 67.7 ± 2.1 |  |
| C=C1C/C(=C\C)N1 | 2.4 ± 0.5 | 78.2 ± 0.5 | [1,3] hydrogen shift |
| CCC1=NC(C)=C1 | 28.9 ± 0.5 | 84.4 ± 0.5 | [1,3] hydrogen shift |
| CC1=NC2(CC2)C1 | 8.0 ± 0.5 | 84.5 ± 0.5 |  |
| C=C(CC)CC#N | -23.8 ± 0.5 | 96.3 ± 0.5 |  |

* * *

Reactions of C[C@]1(CF)C(=O)C[C@@H]1Cl

| product | reaction energy (kcal/mol) | barrier (kcal/mol) | kind |
|---|---|---|---|
| C=C(C)C(Cl)CC(=O)F | -16.7 ± 0.6 | 52.5 ± 0.6 |  |
| C/C(=C\Cl)CF.C=C=O | 25.5 ± 0.7 | 56.6 ± 0.7 | retro-[2+2] cycloaddition |
| CC1(CF)C=CC1=O.Cl | 20.8 ± 0.6 | 61.6 ± 0.6 | loss of hydrogen chloride |
| C=CC(C)(CF)C(=O)Cl | -3.6 ± 0.6 | 68.3 ± 0.7 |  |
| C[C@]1(F)CC(=O)C[C@@H]1Cl | -24.6 ± 0.6 | 74.2 ± 0.6 |  |
| C[C@@]1(F)C[C@@H](Cl)CC1=O | -20.4 ± 0.6 | 80.7 ± 0.7 |  |
| C[C@]1(CF)C(O)=C[C@@H]1Cl | 12.2 ± 0.6 | 82.6 ± 0.6 |  |

* * *

Reactions of C#C/C(C)=C(\P)SNO

| product | reaction energy (kcal/mol) | barrier (kcal/mol) | kind |
|---|---|---|---|
| C#CC(C)/C(P)=[S+]\N[O-] | 27.8 ± 0.6 | 35.3 ± 0.6 | [1,5] hydrogen shift |